Calculated relative energies of isomers, kcal/mol (electronic energies, gas phase; best shapes found)

| isomer | energy |
|---|---|
| C=C1PC1(F)C1=NOCO1 | 0.0 |
| C#CC(F)(P)/C=N/OC=O | 5.1 ± 0.7 |
| C#CC(F)(P)C1=NOCO1 | 10.9 ± 0.7 |
| C#C[C@@]1(F)P[C@]12NOCO2 | 30.1 ± 0.7 |
| C#CC1(F)P/C1=N\OCO | 31.4 ± 0.7 |

| isomer | energy |
|---|---|
| NNCC(=O)C1CCNC=N1 | 0.0 |
| NN/C=C(\O)C1CCNC=N1 | 7.5 ± 0.8 |
| NNC[C@@]1(O)[C@@H]2CCN1C=N2 | 20.3 ± 0.8 |
| NNC[C@@]1(O)[C@@H]2CCN=CN21 | 25.1 ± 0.8 |
| C=NC(CC=N)C(=O)CNN | 28.4 ± 0.8 |

| isomer | energy |
|---|---|
| COCC(F)C(C)=O | 0.0 |
| COC(CF)C(C)=O | 0.3 ± 0.6 |
| C=C(O)C(CF)OC | 10.6 ± 0.6 |
| CO/C(CF)=C(\C)O | 10.8 ± 0.6 |

| isomer | energy |
|---|---|
| C=C=CC(C)=C(C)C | 0.0 |
| C=C(C)C1(C)C=C1C | 17.6 ± 0.3 |
| C[C@@]12C[C@H]3[C@]1(C)[C@]32C | 29.1 ± 0.3 |